Calculated relative energies of isomers, kJ/mol (gas phase, electronic energies; best shapes found; machine-learned potential, ±3 kJ/mol)

isomer,energy
O[C@@H]1C=C([C@@H](P)CCl)[C@H](F)C1,0
C[C@]1(F)[C@@H]([C@@H](P)CCl)[C@@H]1C=O,53
C=C(F)[C@H](/C=C/O)[C@@H](P)CCl,75

isomer,energy
C=CCN(C)C(=S)/C=N/C,0
C=CCN(C)C(=S)C1CN1,34
C=CC[NH+](C)/C([S-])=C1/CN1,215